Computed reactions, easiest found (gas phase, electronic energies; reactants and products apart; closed-shell steps only; from a machine-learned potential)

reactant: CC[C@@H](C)[C@@H](Br)N(C)C
product: CC[C@H](Br)[C@H](C)N(C)C
barrier: 59.0 ± 0.6 kcal/mol
reaction energy: 7.2 ± 0.6 kcal/mol

reactant: CC[C@@H](C)[C@@H](Br)N(C)C
product: CC[C@H]([C@H](C)Br)N(C)C
barrier: 64.2 ± 0.7 kcal/mol
reaction energy: 8.9 ± 0.6 kcal/mol

reactant: C=NC[C@@H](Cl)[C@@H](C)C=O
product: CC1=COCNCC1Cl
barrier: 37.4 ± 0.6 kcal/mol
reaction energy: -4.2 ± 0.6 kcal/mol

reactant: C=NC[C@@H](Cl)[C@@H](C)C=O
product: C=NC/C=C(\C)C=O.Cl
barrier: 52.4 ± 0.6 kcal/mol
reaction energy: 13.4 ± 0.6 kcal/mol

reactant: C=NC[C@@H](Cl)[C@@H](C)C=O
product: C/C(C=O)=C/Cl.C=NC
barrier: 54.7 ± 0.6 kcal/mol
reaction energy: 22.2 ± 0.6 kcal/mol

reactant: C=NC[C@@H](Cl)[C@@H](C)C=O
product: C[C@H]1COC=NC[C@H]1Cl
barrier: 69.9 ± 0.6 kcal/mol
reaction energy: -9.0 ± 0.6 kcal/mol

reactant: C=NC[C@@H](Cl)[C@@H](C)C=O
product: C=NCC(Cl)/C(C)=C\O
barrier: 71.2 ± 0.7 kcal/mol
reaction energy: 7.6 ± 0.6 kcal/mol

reactant: Fc1ccc(C[S-])cc1
product: Fc1ccc([CH-]S)cc1
barrier: 51.1 ± 0.7 kcal/mol
reaction energy: 23.5 ± 0.6 kcal/mol

reactant: Fc1ccc(C[S-])cc1
product: [CH2-]Sc1ccc(F)cc1
barrier: 64.2 ± 0.6 kcal/mol
reaction energy: 43.2 ± 0.7 kcal/mol

reactant: Fc1ccc(C[S-])cc1
product: C=C1C=CC(F)([S-])C=C1
barrier: 73.3 ± 0.7 kcal/mol
reaction energy: 15.8 ± 0.7 kcal/mol

reactant: Fc1ccc(C[S-])cc1
product: FC1C=CC(=C[S-])C=C1
barrier: 86.0 ± 0.7 kcal/mol
reaction energy: 5.4 ± 0.6 kcal/mol

reactant: Fc1ccc(C[S-])cc1
product: Fc1[c-]cc(CS)cc1
barrier: 89.0 ± 0.6 kcal/mol
reaction energy: 38.9 ± 0.6 kcal/mol

reactant: CNC1=C=CC(C)CS1
product: C/N=C1/C=CC(C)CS1
barrier: 23.8 ± 0.6 kcal/mol
reaction energy: -40.9 ± 0.7 kcal/mol

reactant: CNC1=C=CC(C)CS1
product: C#CC(=S)NC.C=CC
barrier: 37.5 ± 0.7 kcal/mol
reaction energy: 11.0 ± 0.7 kcal/mol

reactant: CNC1=C=CC(C)CS1
product: C/C=C/C#CNC.C=S
barrier: 43.1 ± 0.7 kcal/mol
reaction energy: 32.1 ± 0.7 kcal/mol

reactant: CNC1=C=CC(C)CS1
product: CNC#CCC(C)C=S
barrier: 52.4 ± 0.7 kcal/mol
reaction energy: 6.0 ± 0.6 kcal/mol

reactant: CNC1=C=CC(C)CS1
product: CC1=CC(C)CSC1=N
barrier: 55.9 ± 0.6 kcal/mol
reaction energy: -48.4 ± 0.7 kcal/mol

reactant: NC1(O)CNC1.O=C1CC2NP12
product: NC1(O[C@@]2(O)C[C@@H]3NP32)CNC1
barrier: 36.8 ± 0.8 kcal/mol
reaction energy: -9.9 ± 0.8 kcal/mol

reactant: NC1(O)CNC1.O=C1CC2NP12
product: NC1(O)CN(P2NC2CC=O)C1
barrier: 39.4 ± 0.8 kcal/mol
reaction energy: -24.6 ± 0.8 kcal/mol

reactant: NC1(O)CNC1.O=C1CC2NP12
product: NC1(OP2NC2CC=O)CNC1
barrier: 56.2 ± 0.9 kcal/mol
reaction energy: -24.4 ± 0.8 kcal/mol

reactant: COCC(N)(Cl)C=S
product: COCC(=N)C=S.Cl
barrier: 18.5 ± 0.6 kcal/mol
reaction energy: 12.2 ± 0.6 kcal/mol

reactant: COCC(N)(Cl)C=S
product: CO/C=C(\N)C=S.Cl
barrier: 24.1 ± 0.6 kcal/mol
reaction energy: 4.3 ± 0.6 kcal/mol

reactant: COCC(N)(Cl)C=S
product: COCC(N)=C=S.Cl
barrier: 33.7 ± 0.6 kcal/mol
reaction energy: 23.0 ± 0.6 kcal/mol

reactant: COCC(N)(Cl)C=S
product: COCC([NH3+])(Cl)[C-]=S
barrier: 64.2 ± 0.6 kcal/mol
reaction energy: 61.9 ± 0.6 kcal/mol

reactant: CNN1BCN(C)C1
product: CN1C[BH-]2N(C1)[NH+]2C
barrier: 25.9 ± 0.6 kcal/mol
reaction energy: 13.5 ± 0.6 kcal/mol

reactant: CNN1BCN(C)C1
product: C/N=[N+]1\[BH2-]CN(C)C1
barrier: 62.9 ± 0.6 kcal/mol
reaction energy: 22.3 ± 0.6 kcal/mol

reactant: CNN1BCN(C)C1
product: C=N.CN1CBNC1
barrier: 85.4 ± 0.6 kcal/mol
reaction energy: -4.6 ± 0.6 kcal/mol

reactant: CO[C@@]1(C)C[C@H]2O[C@]21N
product: CO[C@@]1(C)C[C@@H]1C(N)=O
barrier: 48.9 ± 0.6 kcal/mol
reaction energy: -39.6 ± 0.6 kcal/mol

reactant: CO[C@@]1(C)C[C@H]2O[C@]21N
product: CO[C@@]1(C)C=C[C@@]1(N)O
barrier: 64.3 ± 0.6 kcal/mol
reaction energy: -12.5 ± 0.6 kcal/mol

reactant: CO[C@@]1(C)C[C@H]2O[C@]21N
product: C=C1C[C@H]2O[C@@]12N.CO
barrier: 71.3 ± 0.6 kcal/mol
reaction energy: 22.4 ± 0.6 kcal/mol

reactant: CO[C@@]1(C)C[C@H]2O[C@]21N
product: CC1=C[C@H]2O[C@@]12N.CO
barrier: 78.4 ± 0.7 kcal/mol
reaction energy: 34.8 ± 0.6 kcal/mol

reactant: CO[C@@]1(C)C[C@H]2O[C@]21N
product: CO[C@@H](C)C[C@H]1OC1=N
barrier: 88.4 ± 0.7 kcal/mol
reaction energy: -6.1 ± 0.6 kcal/mol

reactant: CN(CC1CCC1)[N+](=O)[O-]
product: C/N=C/C1CCC1.O=NO
barrier: 50.8 ± 0.7 kcal/mol
reaction energy: 1.4 ± 0.7 kcal/mol

reactant: CN(CC1CCC1)[N+](=O)[O-]
product: C=NCC1CCC1.O=NO
barrier: 51.5 ± 0.7 kcal/mol
reaction energy: 5.0 ± 0.7 kcal/mol

reactant: CN(CC1CCC1)[N+](=O)[O-]
product: C/N=C\C1CCC1.O=NO
barrier: 52.4 ± 0.7 kcal/mol
reaction energy: 5.3 ± 0.7 kcal/mol

reactant: CN(CC1CCC1)[N+](=O)[O-]
product: C/N=[N+](\[O-])OCC1CCC1
barrier: 66.7 ± 0.7 kcal/mol
reaction energy: 11.7 ± 0.7 kcal/mol

reactant: CC(C)CC(C)(Br)OF
product: CC(C)COC(C)(F)Br
barrier: 40.6 ± 0.8 kcal/mol
reaction energy: -76.1 ± 0.6 kcal/mol

reactant: CC(C)CC(C)(Br)OF
product: Br.C=C(CC(C)C)OF
barrier: 41.7 ± 0.6 kcal/mol
reaction energy: 20.1 ± 0.7 kcal/mol

reactant: CC(C)CC(C)(Br)OF
product: Br.C/C(=C/C(C)C)OF
barrier: 43.4 ± 0.7 kcal/mol
reaction energy: 18.6 ± 0.7 kcal/mol

reactant: CC(C)CC(C)(Br)OF
product: COC(F)(Br)CC(C)C
barrier: 45.4 ± 0.7 kcal/mol
reaction energy: -72.0 ± 0.6 kcal/mol

reactant: CC(=O)[SiH2]N.COCN
product: COCNC(C)(O)[SiH2]N
barrier: 28.5 ± 0.6 kcal/mol
reaction energy: -13.6 ± 0.6 kcal/mol

reactant: CC(=O)[SiH2]N.COCN
product: COCN[SiH](N)C(C)=O.[H][H]
barrier: 35.9 ± 0.6 kcal/mol
reaction energy: -12.1 ± 0.6 kcal/mol

reactant: CC(=O)[SiH2]N.COCN
product: C.CC(=O)[SiH](N)OCN
barrier: 57.0 ± 0.6 kcal/mol
reaction energy: -49.0 ± 0.6 kcal/mol

reactant: FC(F)(F)c1ccc(C[S-])cc1
product: FC(F)(F)c1ccc([CH-]S)cc1
barrier: 44.2 ± 0.9 kcal/mol
reaction energy: 15.5 ± 0.8 kcal/mol

reactant: FC(F)(F)c1ccc(C[S-])cc1
product: [CH2-]Sc1ccc(C(F)(F)F)cc1
barrier: 55.0 ± 0.9 kcal/mol
reaction energy: 43.1 ± 0.9 kcal/mol

reactant: FC(F)(F)c1ccc(C[S-])cc1
product: FC(F)(F)c1[c-]cc(CS)cc1
barrier: 89.0 ± 0.8 kcal/mol
reaction energy: 42.0 ± 0.8 kcal/mol

reactant: FC(F)(F)c1ccc(C[S-])cc1
product: C=C1C=CC([S-])(C(F)(F)F)C=C1
barrier: 98.3 ± 1.2 kcal/mol
reaction energy: 19.3 ± 0.8 kcal/mol